Hydrogen shift, calculated (gas phase, electronic energies; closed-shell steps only)

barrier, reaction energy in kcal/mol
OC1BNCCC1>>OC1[BH2-][NH+]=CCC1  56.3 ± 0.5  +24.0 ± 0.5
C=c1snc(NC)c1=C>>C=C1C(C)=S=N/C1=N\C  105.3 ± 0.6  +15.7 ± 0.6
CC1=CC(Cl)=C=NC1>>CC1=CC(Cl)C#[N+][CH-]1  62.4 ± 2.1  +9.9 ± 0.6
CCC1CNC=C(C)C1>>CC[C-]1C[NH2+]C=C(C)C1  79.5 ± 0.6  +76.2 ± 0.6
FC1(F)CNCCO1>>FC1(F)C[NH2+]C[CH-]O1  76.9 ± 0.6  +72.8 ± 0.6
CC1NCCO1>>CC1[NH2+]C[CH-]O1  83.6 ± 0.4  +74.2 ± 0.4
COC1=CNCC(C)C1>>COC1=C[NH2+]C[C-](C)C1  77.6 ± 0.6  +74.3 ± 0.6
CN1CN=CC12COC2>>C[NH+]1CN=CC12[CH-]OC2  69.2 ± 0.7  +66.9 ± 0.6
N/C(S)=C1/C=C(F)C(F)=N1>>N=C(S)c1cc(F)c(F)[nH]1  21.4 ± 0.7  +1.7 ± 0.7
BC1=CC(B)OC=C1Cl>>BC1=CC(=[BH2-])[O+]=CC1Cl  38.3 ± 0.7  +3.0 ± 0.6